Calculated reactions, lowest barriers found (gas phase, no zero-point energy; products apart; closed-shell steps only; from a machine-learned potential, ±2 kJ/mol)

CCC([SiH3])(C=O)CC
* CCC(=CO[SiH3])CC, barrier 136 kJ/mol   reaction energy -64 kJ/mol  ([1,3] shift of a group)
* CCC([SiH2-])(C=[OH+])CC, barrier 233 kJ/mol   reaction energy 159 kJ/mol  ([1,4] hydrogen shift)
* C=C.CC/C([SiH3])=C/O, barrier 244 kJ/mol   reaction energy 131 kJ/mol  (loss of ethylene)
* C=O.CCC(=[SiH2])CC, barrier 281 kJ/mol   reaction energy 206 kJ/mol  (loss of formaldehyde)
* C/C=C(/[SiH3])CC.C=O, barrier 307 kJ/mol   reaction energy 120 kJ/mol  (loss of formaldehyde)


CCN(C)C(C)SN
* CCN(C)C(C)=S.N, barrier 265 kJ/mol   reaction energy -50 kJ/mol  (loss of ammonia)
* C=CSN.CCNC, barrier 284 kJ/mol   reaction energy 86 kJ/mol
* C/C=N/C.CCSN, barrier 338 kJ/mol   reaction energy 47 kJ/mol


CC#CC(=O)OCNN
* C=NN.CC#CC(=O)O, barrier 111 kJ/mol   reaction energy 44 kJ/mol
* CC#CC1(O)NNCO1, barrier 207 kJ/mol   reaction energy 32 kJ/mol
* C=C=C=C(O)OCNN, barrier 282 kJ/mol   reaction energy 147 kJ/mol  ([1,5] hydrogen shift)
* CC1=C=C(O)OCN1N, barrier 338 kJ/mol   reaction energy 109 kJ/mol